Computed reactions, easiest found (electronic energies, gas phase; reactants and products apart; closed-shell steps only)

Reactions of C=C(P)C1=CC1.CSN(O)CN

| product | barrier (kJ/mol) | reaction energy (kJ/mol) |
|---|---|---|
| CSN(CN)OC1C/C1=C(\C)P | 235 ± 4 | -125 ± 4 |

* * *

Reactions of CP(O)CO

| product | barrier (kJ/mol) | reaction energy (kJ/mol) |
|---|---|---|
| C[PH]1(O)CO1 | 188 ± 1 | 81 ± 1 |
| CP1CO1.O | 254 ± 2 | 117 ± 1 |
| C=PCO.O | 269 ± 2 | 162 ± 1 |
| C=P(C)(O)O | 277 ± 9 | -48 ± 1 |
| C.O=PCO | 298 ± 2 | 82 ± 2 |
| C.OP1CO1 | 321 ± 1 | 45 ± 2 |

* * *

Reactions of C/C=C1/C(C(=O)F)=CC1C

| product | barrier (kJ/mol) | reaction energy (kJ/mol) |
|---|---|---|
| CC=C=C(/C=C/C)C(=O)F | 162 ± 3 | 16 ± 3 |
| CC=C=C(/C=C\C)C(=O)F | 190 ± 3 | 26 ± 3 |
| CCC1=C(C(=O)F)[C@H]2C[C@@H]12 | 352 ± 9 | 64 ± 3 |

* * *

Reactions of FC(F)C#CCc1ccncc1

| product | barrier (kJ/mol) | reaction energy (kJ/mol) |
|---|---|---|
| FC(F)C1=CC=C2C=CN=CC21 | 278 ± 4 | -33 ± 4 |
| FC(F)C1=CC1c1ccncc1 | 299 ± 4 | 64 ± 4 |
| F.FC=C=C=Cc1ccncc1 | 305 ± 4 | 90 ± 4 |

* * *

Reactions of C=C1OCN=C=C1C#CBr

| product | barrier (kJ/mol) | reaction energy (kJ/mol) |
|---|---|---|
| C=C=C(C#N)C#CBr.C=O | 83 ± 3 | -24 ± 3 |
| C=C=O.C=NC#CC#CBr | 162 ± 3 | 32 ± 3 |

* * *

Reactions of C=CC(C)(C)C#CC#CC

| product | barrier (kJ/mol) | reaction energy (kJ/mol) |
|---|---|---|
| C#C.CC#CC=C=C(C)C | 302 ± 2 | 172 ± 2 |
| CC#CC1=CC(C)(C)C=C1 | 330 ± 2 | -131 ± 2 |
| C=C=C=C=CC(C)(C)C=C | 350 ± 2 | 46 ± 2 |
| C=C1C(=C=C=CC)C1(C)C | 396 ± 2 | 91 ± 2 |